Easiest reactions found, calculated (gas phase, electronic energies; reactants and products apart)

Start: CCCC(C)(C)OC(C)=O
- CC(=O)O.CCC=C(C)C: activation energy 46.6 ± 0.4 kcal/mol; reaction energy 15.6 ± 0.4 kcal/mol
- C=C(O)OC(C)(C)CCC: activation energy 73.6 ± 0.4 kcal/mol; reaction energy 28.5 ± 0.4 kcal/mol
- C=C=O.CCCC(C)(C)O: activation energy 76.3 ± 0.4 kcal/mol; reaction energy 38.9 ± 0.4 kcal/mol
- CC(=O)C(C)CC(C)(C)O: activation energy 92.5 ± 0.4 kcal/mol; reaction energy 7.8 ± 0.4 kcal/mol
Start: C=CC(=C)CSC=O
- C=CC(=C)C.O=C=S: activation energy 43.5 ± 0.6 kcal/mol; reaction energy -12.3 ± 0.6 kcal/mol
- C=CC(=C)COC=S: activation energy 44.2 ± 0.6 kcal/mol; reaction energy 12.1 ± 0.6 kcal/mol
- O=CSCC1=CCC1: activation energy 45.8 ± 0.6 kcal/mol; reaction energy 9.4 ± 0.6 kcal/mol
- C1=C2CSC(C2)OC1: activation energy 47.4 ± 0.6 kcal/mol; reaction energy 15.4 ± 0.6 kcal/mol
- C1=C2COC(C1)SC2: activation energy 55.6 ± 0.6 kcal/mol; reaction energy 34.4 ± 0.6 kcal/mol
- C/C=C1/CSC(=O)C1: activation energy 57.4 ± 0.6 kcal/mol; reaction energy -22.8 ± 0.6 kcal/mol
- C=C=C1CSC(O)C1: activation energy 59.0 ± 0.6 kcal/mol; reaction energy 10.8 ± 0.6 kcal/mol
Start: C#CN1OC(=O)C1=O
- C#CN=C=O.O=C=O: activation energy 24.2 ± 2.2 kcal/mol; reaction energy -73.6 ± 0.6 kcal/mol
- O=C1C=C=NOC1=O: activation energy 41.2 ± 0.6 kcal/mol; reaction energy 4.9 ± 0.6 kcal/mol
Start: C=C(C)C#CC(OC)C1=CC1
- CO[C@@H]1C2=C=C(C)C[C@H]3C[C@@]231: activation energy 33.8 ± 0.5 kcal/mol; reaction energy 11.5 ± 0.5 kcal/mol
- C=C(C)C=C=CC1=CC1.C=O: activation energy 46.8 ± 0.4 kcal/mol; reaction energy 1.7 ± 0.5 kcal/mol
- COC1=C2CC2CC(C)=C=C1: activation energy 69.1 ± 0.4 kcal/mol; reaction energy -22.9 ± 0.5 kcal/mol
Start: CB1CC1C=O.O=C1C=NC1F
- CB1C/C1=C/O[C@@H]1N[C@@H](F)C1=O: activation energy 26.7 ± 0.8 kcal/mol; reaction energy -4.3 ± 0.8 kcal/mol
- CB1C[C@@H]1[C@H](O)O[C@@]12[C]N1[C@H]2F: activation energy 51.4 ± 0.8 kcal/mol; reaction energy 47.2 ± 0.8 kcal/mol
Start: O=C=CC(F)=S
- O=C1C=C(F)S1: activation energy 8.5 ± 0.4 kcal/mol; reaction energy 7.0 ± 0.4 kcal/mol
- O=C(F)C=C=S: activation energy 23.0 ± 0.4 kcal/mol; reaction energy -6.8 ± 0.4 kcal/mol
- O=C=C=C(F)S: activation energy 48.8 ± 0.4 kcal/mol; reaction energy 21.5 ± 0.4 kcal/mol
- F.O=C=C=C=S: activation energy 54.3 ± 0.4 kcal/mol; reaction energy 8.5 ± 0.4 kcal/mol
- OC#CC(F)=S: activation energy 97.8 ± 0.5 kcal/mol; reaction energy 37.0 ± 0.4 kcal/mol
Start: C[C@@H]1CC[C@H](C(F)=S)[C@H](C)[SiH2]1
- C=C[SiH2]C(C)CC/C=C(/F)S: activation energy 53.2 ± 0.8 kcal/mol; reaction energy 29.0 ± 0.8 kcal/mol
- C[C@@H]1CCC(=C=S)[C@H](C)[SiH2]1.F: activation energy 63.0 ± 0.8 kcal/mol; reaction energy 16.7 ± 0.8 kcal/mol
- C[C@@H]1CC/C(=C(\F)S)[C@H](C)[SiH2]1: activation energy 66.9 ± 0.8 kcal/mol; reaction energy 8.4 ± 0.8 kcal/mol
- C=C(C(F)=S)C(C)[SiH2]C(C)C: activation energy 95.5 ± 0.8 kcal/mol; reaction energy 14.3 ± 0.8 kcal/mol
Start: CC/N=C/BN.CP(O)CO
- CC/[NH+]=C/[BH-](N)OP(C)CO: activation energy 3.6 ± 0.8 kcal/mol; reaction energy -11.8 ± 0.8 kcal/mol
- CC/N=C/B(N)OP(C)CO.[H][H]: activation energy 38.4 ± 0.8 kcal/mol; reaction energy -24.1 ± 0.8 kcal/mol
- C=NCC.CP(O)COBN: activation energy 40.0 ± 0.8 kcal/mol; reaction energy -24.0 ± 0.8 kcal/mol